[R]CC(C)([O-])O (dissociation): calculated barriers against R (electronic energies, gas phase; lowest routes found; from a machine-learned potential)

R = 4-methylphenyl: Cc1ccc(CC(C)([O-])O)cc1 → CC(=O)O.[CH2-]c1ccc(C)cc1

barrier, kcal/mol
CC([O-])(O)CC=O → C=C[O-].CC(=O)O: 8.9 ± 0.3
CC#CCC(C)([O-])O → C=C=[C-]C.CC(=O)O: 21.1 ± 0.3
CC([O-])(O)CC#N → CC(=O)O.[CH2-]C#N: 14.4 ± 0.5
CP(C)CC(C)([O-])O → CC(=O)O.[CH2-]P(C)C: 23.7 ± 0.6
CC([O-])(O)Cc1cccs1 → CC(=O)O.[CH2-]c1cccs1: 19.2 ± 0.7
CC([O-])(O)C[N+](=O)[O-] → C=[N+]([O-])[O-].CC(=O)O: 8.9 ± 0.6
C=CCC(C)([O-])O → C=C[CH2-].CC(=O)O: 20.5 ± 0.3
CC([O-])(O)Cc1ccco1 → CC(=O)O.[CH2-]c1ccco1: 19.9 ± 0.4
CC([O-])(O)Cc1ccncc1 → C=C1C=C[N-]C=C1.CC(=O)O: 12.5 ± 0.8
COC(=O)CC(C)([O-])O → C=C([O-])OC.CC(=O)O: 9.2 ± 0.4
CC([O-])(O)Cc1ccc(C(F)(F)F)cc1 → CC(=O)O.[CH2-]c1ccc(C(F)(F)F)cc1: 12.4 ± 1.1
CC([O-])(O)Cc1ccc(F)cc1 → CC(=O)O.[CH2-]c1ccc(F)cc1: 20.2 ± 0.9
CSCC(C)([O-])O → CC(=O)O.[CH2-]SC: 29.8 ± 0.5
Cc1ccc(CC(C)([O-])O)cc1 → CC(=O)O.[CH2-]c1ccc(C)cc1: 19.2 ± 0.5
CC([O-])(O)Cc1ccc(Cl)cc1 → CC(=O)O.[CH2-]c1ccc(Cl)cc1: 15.9 ± 0.9
CC([O-])(O)CS(C)(=O)=O → C=S(C)(=O)[O-].CC(=O)O: 17.9 ± 0.6
CC([O-])(O)CC(N)=O → C=C(N)[O-].CC(=O)O: 22.0 ± 0.6